Computed activation energies (gas phase, no zero-point energy; relative to separate molecules)

From Cc1ccc(NC(C)[SiH3])o1
→ C=C[SiH3].CC1=CCC(=N)O1: activation energy 213 ± 3 kJ/mol
→ CC1=CC/C(=N/C(C)[SiH3])O1: activation energy 312 ± 3 kJ/mol  ([1,3] hydrogen shift)
→ C[C@H]1C=C[C@]2(C[C@@H]([SiH3])N2)O1: activation energy 324 ± 3 kJ/mol
→ C.Cc1ccc(/N=C/[SiH3])o1: activation energy 336 ± 9 kJ/mol  (loss of methane)
→ C=C=CCC(=O)NC(C)[SiH3]: activation energy 393 ± 3 kJ/mol
From C=CP(C)C=S.OCOC(O)=S
→ CC(SC(=O)OCO)P(C)C=S: activation energy 114 ± 4 kJ/mol  (addition)
→ CC(OCOC(O)=S)P(C)C=S: activation energy 231 ± 4 kJ/mol  (addition)